Calculated start, saddle point and product (electronic energies, gas phase; machine-learned potential, ±0.6 kcal/mol)

O=CCCBr.[CH2-]C#N → C=CC=O.CC#N.[Br-] (loss of bromide)

15
reactant, positions in Å
C -0.17 -0.33 -1.09
C -1.43 0.28 -0.54
Br -3.04 -0.46 -1.41
C -0.01 -1.76 -0.69
O 0.46 -2.62 -1.41
H -0.09 -0.23 -2.17
H 0.65 0.23 -0.61
H -1.49 1.35 -0.73
H -1.54 0.07 0.52
H -0.33 -1.99 0.34
C 1.73 1.52 1.15
C 0.90 0.62 1.80
N 0.14 -0.17 2.24
H 1.52 2.57 1.29
H 2.78 1.25 1.11

15
transition state, 5.6 kcal/mol above the reactant
C -0.18 -0.33 -0.97
C -1.47 0.14 -0.42
Br -3.09 -0.39 -1.51
C 0.14 -1.72 -0.72
O 0.93 -2.40 -1.36
H 0.03 -0.01 -1.98
H 0.66 0.36 -0.25
H -1.57 1.22 -0.39
H -1.69 -0.28 0.56
H -0.34 -2.15 0.18
C 1.53 1.27 0.73
C 0.90 0.87 1.93
N 0.29 0.45 2.83
H 1.40 2.33 0.51
H 2.56 0.95 0.65

15
product, -34.6 kcal/mol relative to the reactant
C -0.59 -0.47 -1.01
C -1.87 -0.48 -1.41
Br -4.31 0.80 -3.56
C 0.03 -1.70 -0.54
O 1.16 -1.80 -0.08
H 0.02 0.43 -1.03
H 0.52 1.20 1.82
H -2.42 0.37 -1.78
H -2.42 -1.42 -1.40
H -0.63 -2.58 -0.61
C 1.55 1.11 1.49
C 2.46 1.35 2.61
N 3.17 1.56 3.50
H 1.74 1.83 0.70
H 1.70 0.10 1.09

Bond lengths, start to saddle to product (Å; atoms in order): C1–H7 1.11, 1.30, 3.47; C2–Br3 1.97, 2.03, 3.50; H7–C11 2.43, 1.59, 1.09